Lowest calculated barriers found (electronic energies, gas phase; products apart)

# CC(F)(S)c1cocn1
* CC(=S)c1cocn1.F, activation energy 46.6 ± 0.6 kcal/mol; reaction energy 6.3 ± 0.6 kcal/mol
* C[C@@]1(F)S[C@]12COC=N2, activation energy 53.5 ± 0.6 kcal/mol; reaction energy 10.6 ± 0.6 kcal/mol
* C=C(S)c1cocn1.F, activation energy 54.1 ± 0.7 kcal/mol; reaction energy 11.8 ± 0.6 kcal/mol
* C=C(F)c1cocn1.S, activation energy 65.2 ± 2.1 kcal/mol; reaction energy 19.7 ± 0.6 kcal/mol
* C[C@@]1(F)S[C@H]2OCN=C21, activation energy 68.9 ± 0.7 kcal/mol; reaction energy 26.4 ± 0.6 kcal/mol
* [C-]#[N+]/C(=C\O)C(C)(F)S, activation energy 72.1 ± 0.6 kcal/mol; reaction energy 30.3 ± 0.6 kcal/mol